Calculated reaction energies (gas phase, electronic energies; relative to separate molecules; products apart, ions in contact; closed-shell steps only; from a machine-learned potential)

reaction, reaction energy (kJ/mol)
C[C@@]12CC[C@@H](O)[C@@H]1NC2>>C=C(C)CCC(O)C=N  +11 ± 3
C[C@@]12CC[C@@H](O)[C@@H]1NC2>>CC1(CN)C=C(O)CC1  -42 ± 3
C[C@@]12CC[C@@H](O)[C@@H]1NC2>>CC1(CCC=O)CNC1  +47 ± 3
C=P(C)(C)C.COC1CN1>>COC1CN1P(C)(C)(C)C  -42 ± 3
C=P(C)(C)C.COC1CN1>>COC1CCP(C)(C)(C)N1  -197 ± 3
c1coc(C2CN2)c1>>[CH2-]/[NH+]=C\c1ccco1  +62 ± 3
c1coc(C2CN2)c1>>N=CCc1ccco1  -65 ± 2
c1coc(C2CN2)c1>>CC(=N)c1ccco1  -97 ± 2
c1coc(C2CN2)c1>>C/N=C/c1ccco1  -55 ± 2
c1coc(C2CN2)c1>>N=C/C=C1\CC=CO1  -21 ± 2
c1coc(C2CN2)c1>>C=NCc1ccco1  -30 ± 2
c1coc(C2CN2)c1>>C1=CC2NCC=C1O2  +159 ± 2
c1coc(C2CN2)c1>>C=N/C=C1\CC=CO1  +17 ± 2
c1coc(C2CN2)c1>>C=C=CC(=O)C1CN1  +106 ± 2
c1coc(C2CN2)c1>>C1=C[C@@]2(OC1)[C@@H]1N[C@@H]12  +186 ± 2
c1coc(C2CN2)c1>>C1=C/C(=C2/CN2)OC1  +117 ± 2
c1coc(C2CN2)c1>>C1=C/C(=C2\CN2)OC1  +115 ± 2
C1CC1C1CN1.O=COO>>O=CO.[O-][NH+]1CC1C1CC1  -38 ± 3
C1CC1C1CN1.O=COO>>O=CN1CC1C1CC1.OO  +24 ± 3
C#C/C(=C/C(C)F)CSC>>C#CC(=C)CC(C)F.C=S  +107 ± 3
C#C/C(=C/C(C)F)CSC>>C/C=C\C(=C=CF)CSC  +16 ± 3
O=NC12CCN1C=C2C#CCl>>O=NC1=C(C#CCl)C=NCC1  -184 ± 9
O=NC12CCN1C=C2C#CCl>>C=C.O=NC1=C(C#CCl)C=N1  +179 ± 9
CC1(Br)C=C1N.N=N/C(Cl)=C\N>>CC1(Br)CC1=N.N=C/C(Cl)=N/N  -54 ± 4
CC1(Br)C[OH+]1>>CC(=[OH+])CBr  -137 ± 1
CC1(Br)C[OH+]1>>Br.CC1=[O+]C1  +49 ± 1